Calculated reaction path (electronic energies, gas phase; from a machine-learned potential, ±0.6 kcal/mol)

C=CC(CC)CNOC → C=CC(C=N)CC.CO (loss of methanol)

Start (Å)
C -1.9 2.5 1.1
C -1.0 1.5 0.9
C -0.7 0.8 -0.3
C -1.1 -0.7 -0.3
C -1.0 -1.4 -1.6
C 0.8 1.0 -0.7
N 1.7 0.4 0.3
O 1.9 -1.0 -0.1
C 2.1 -1.8 1.1
H -2.4 2.8 0.2
H -2.1 3.0 2.0
H -0.5 1.2 1.8
H -1.2 1.3 -1.1
H -2.2 -0.7 0.0
H -0.6 -1.2 0.5
H -1.4 -2.4 -1.5
H -1.5 -0.9 -2.4
H 0.1 -1.5 -1.9
H 1.0 2.0 -0.7
H 1.0 0.6 -1.7
H 2.6 0.8 0.2
H 3.0 -1.5 1.6
H 1.3 -1.7 1.7
H 2.2 -2.8 0.7

Saddle point (Å), 57 kcal/mol above the start
C -1.8 3.1 0.9
C -1.0 2.0 1.1
C -0.7 1.0 0.0
C -1.3 -0.4 0.4
C -1.4 -1.4 -0.8
C 0.8 0.9 -0.2
N 1.5 0.4 0.9
O 2.0 -1.1 -0.5
C 2.5 -2.4 -0.7
H -2.2 3.3 -0.1
H -2.0 3.8 1.7
H -0.6 1.8 2.1
H -1.2 1.3 -0.9
H -2.3 -0.2 0.8
H -0.7 -0.8 1.2
H -1.8 -2.3 -0.5
H -2.0 -1.0 -1.6
H -0.4 -1.6 -1.2
H 1.2 1.8 -0.7
H 1.1 -0.0 -0.9
H 2.5 0.7 0.8
H 3.0 -2.7 0.2
H 1.6 -3.1 -0.9
H 3.2 -2.5 -1.5

Product (Å), -29 kcal/mol from the start
C -1.9 3.0 1.2
C -1.1 1.9 1.2
C -0.6 1.3 -0.1
C -1.0 -0.2 -0.1
C -0.8 -0.9 -1.4
C 0.8 1.6 -0.3
N 1.7 0.7 -0.2
O 2.3 -2.1 -0.6
C 1.7 -3.0 0.3
H -2.3 3.4 0.3
H -2.2 3.4 2.1
H -0.7 1.5 2.1
H -1.2 1.7 -0.9
H -2.0 -0.4 0.3
H -0.3 -0.7 0.7
H -1.2 -1.9 -1.4
H -1.5 -0.4 -2.2
H 0.2 -0.9 -1.8
H 1.0 2.6 -0.5
H 2.0 -1.2 -0.3
H 2.7 1.1 -0.3
H 2.0 -2.9 1.3
H 0.6 -2.9 0.3
H 1.9 -4.1 -0.0

Changing bonds at start, saddle and product (Å; atoms numbered as listed): C6-H20 1.09, 1.23, 3.06; N7-O8 1.44, 2.12, 2.92; O8-H20 2.39, 1.48, 0.97


CC=C=CN(S)NS → C/C=C/C=[N+](/[S-])NS

Start (Å)
C 1.2 1.4 2.2
C 0.3 1.8 1.0
C -0.3 0.9 0.3
C -1.0 0.0 -0.4
N -0.6 -0.6 -1.7
S 1.1 -0.3 -2.1
N -0.9 -1.9 -1.8
S -0.4 -3.0 -0.6
H 1.2 0.4 2.4
H 0.8 1.9 3.1
H 2.2 1.8 2.0
H 0.2 2.8 0.7
H -2.0 -0.3 -0.2
H 0.8 0.1 -3.4
H -1.9 -2.0 -1.9
H -1.0 -2.6 0.5

Saddle point (Å), 24 kcal/mol above the start
C 0.9 0.5 2.5
C 0.3 1.1 1.3
C -0.3 0.4 0.3
C -1.0 0.5 -0.9
N -0.6 -0.1 -2.1
S 1.0 0.2 -2.6
N -0.8 -1.6 -1.7
S 0.2 -2.3 -0.6
H 0.8 -0.6 2.5
H 0.4 0.9 3.4
H 1.9 0.8 2.6
H 0.4 2.2 1.1
H -2.1 0.8 -0.8
H 0.6 0.3 -3.9
H -1.8 -1.7 -1.5
H -0.1 -0.9 0.4

Product (Å), -27 kcal/mol from the start
C -0.0 0.8 2.9
C 0.1 1.1 1.5
C -0.2 0.3 0.4
C -0.0 0.7 -0.9
N -0.2 -0.1 -2.0
S -0.1 0.4 -3.6
N -0.6 -1.4 -1.7
S 0.7 -2.5 -1.6
H -0.4 -0.3 3.0
H -0.7 1.4 3.4
H 0.9 0.8 3.4
H 0.5 2.1 1.2
H 0.3 1.7 -1.2
H 1.2 -2.2 -2.9
H -1.2 -1.6 -2.5
H -0.6 -0.7 0.6

Changing bonds at start, saddle and product (Å; atoms numbered as listed): S6-H14 1.34, 1.34, 2.99; S8-H16 1.35, 1.69, 3.15; C3-H16 3.51, 1.28, 1.08; S8-H14 4.32, 4.20, 1.35


FC([SiH3])(C=S)N1C=CCS1 → F/C([SiH3])=C\SC1C=NSC1 ([3,3] sigmatropic shift)

Start (Å)
F -1.9 -0.7 1.3
C -1.0 0.1 0.6
Si -1.2 1.9 1.4
C -1.4 0.2 -0.9
S -2.8 -0.3 -1.5
N 0.3 -0.4 0.8
C 0.5 -1.6 0.1
C 1.5 -1.6 -0.9
C 2.1 -0.3 -1.1
S 1.6 0.6 0.4
H -0.9 2.9 0.4
H -0.3 1.9 2.5
H -2.6 2.0 1.8
H -0.6 0.6 -1.5
H -0.1 -2.5 0.3
H 1.7 -2.5 -1.5
H 3.2 -0.3 -1.0
H 1.8 0.2 -2.0

Saddle point (Å), 17 kcal/mol above the start
F -1.9 -0.7 1.1
C -1.2 0.3 0.6
Si -1.2 1.8 1.8
C -1.2 0.5 -0.8
S -1.3 -0.8 -1.8
N 0.6 -0.3 0.8
C 0.5 -1.5 0.2
C 1.0 -1.6 -1.1
C 1.8 -0.4 -1.5
S 1.7 0.6 -0.0
H -0.5 2.9 1.1
H -0.5 1.4 3.0
H -2.6 2.2 2.1
H -0.9 1.4 -1.2
H -0.1 -2.3 0.6
H 1.0 -2.5 -1.7
H 2.9 -0.7 -1.7
H 1.5 0.1 -2.4

Product (Å), -18 kcal/mol from the start
F -2.1 -0.7 1.0
C -1.6 0.5 0.5
Si -1.8 2.0 1.7
C -1.0 0.5 -0.7
S -0.8 -1.0 -1.6
N 1.6 -0.7 1.0
C 0.9 -1.6 0.3
C 0.9 -1.5 -1.2
C 2.0 -0.5 -1.6
S 2.3 0.4 -0.0
H -1.2 3.1 1.0
H -1.1 1.7 2.9
H -3.3 2.2 1.9
H -0.6 1.4 -1.0
H 0.4 -2.3 0.9
H 1.0 -2.4 -1.7
H 2.9 -1.0 -1.9
H 1.7 0.2 -2.3

Bond lengths, start to saddle to product (Å; atoms in order): C2-N6 1.47, 1.95, 3.45; S5-C8 4.55, 2.56, 1.83